Easiest reactions found, calculated (electronic energies, gas phase; relative to separate molecules; ±3 kJ/mol)

Start: C=NC=O.CC(=O)OP
* C/N=C\OPOC(C)=O, barrier 113 kJ/mol, reaction energy -138 kJ/mol
* C=NC(O)OC(=C)OP, barrier 166 kJ/mol, reaction energy 77 kJ/mol
* C=NCOPOC(C)=O, barrier 167 kJ/mol, reaction energy -112 kJ/mol
* CC(OP)OCN=C=O, barrier 168 kJ/mol, reaction energy -43 kJ/mol
* C=NC(=O)C(C)(O)OP, barrier 312 kJ/mol, reaction energy -17 kJ/mol